Isomers by computed energy, kJ/mol (electronic energies, gas phase; best shapes found; ±3 kJ/mol)

| isomer | energy |
|---|---|
| CCC(N=C=CO)SN(C)N | 0 |
| C#CN(CC)C(O)SN(C)N | 37 |
| C#CN(O)C(CC)SN(C)N | 173 |
| C=C=[N+]([O-])C(CC)SN(C)N | 189 |

---

| isomer | energy |
|---|---|
| NCNC(=S)N[N+](=O)[O-] | 0 |
| N=C(S)NCN[N+](=O)[O-] | 28 |
| N=C(NCN)SON=O | 30 |
| NCNC(=S)/N=[N+](\[O-])O | 61 |
| N=[N+]([O-])OC(=S)NCN | 84 |

---

| isomer | energy |
|---|---|
| C=NOC(C)(C)C(C)=S | 0 |
| C=NOC(C)CC(C)=S | 5 |
| C=NO[C@@]1(C)C[C@]1(C)S | 51 |

---

| isomer | energy |
|---|---|
| NC1=CCC(N)C[SiH2]1 | 0 |
| N=C1CCC(N)C[SiH2]1 | 5 |
| C/C=C(/N)[SiH2]CC=N | 54 |
| C[SiH2]/C(N)=C\CC=N | 56 |
| C=CC(N)[SiH2]CC=N | 85 |
| NC1CC=C([NH3+])[SiH-]C1 | 235 |
| NC1=C[CH-]C([NH3+])C[SiH2]1 | 264 |
| NC1C[C-]=C([NH3+])[SiH2]C1 | 264 |